Easiest calculated reactions found for OC1CO1, by partner (gas phase, electronic energies; reactants and products apart; ±1.6 kJ/mol)

| partner | products | barrier (kJ/mol) | reaction energy (kJ/mol) |
|---|---|---|---|
| hydrogen chloride | Cl.O=CCO | 5 | -77 |
| phosphaethene | CPOC1CO1 | 127 | -146 |
| ammonia | NCC(O)O | 187 | -144 |
| 1,3-butadiene | C=C[C@@H](C)O[C@H]1CO1 | 210 | -55 |
| methyl azide | C[N-][N+]1=NCC(O)O1 | 218 | 8 |